Calculated barriers (gas phase, electronic energies; relative to separate molecules)

Reactions of O=C(Cl)CS.c1c[nH]cn1
- SC[C@]1(Cl)O[C@H]2N=C[C@@H]1N2: activation energy 139 ± 3 kJ/mol
- O=C(Cl)CSC1C=NCN1: activation energy 169 ± 3 kJ/mol
- O=C(Cl)CSC1CN=CN1: activation energy 178 ± 3 kJ/mol
- OC(Cl)(CS)n1ccnc1: activation energy 229 ± 3 kJ/mol


Reactions of C=CC(=C)C.COCCC(=O)Cl
- COCCC1(Cl)CC(C)=CCO1: activation energy 126 ± 4 kJ/mol
- COCCC1(Cl)CC=C(C)CO1: activation energy 135 ± 4 kJ/mol
- C=CC(=C)CC(O)(Cl)CCOC: activation energy 160 ± 4 kJ/mol
- C=C=C(C)CC(O)(Cl)CCOC: activation energy 200 ± 4 kJ/mol
- COCC(CC=C(C)C)C(=O)Cl: activation energy 202 ± 9 kJ/mol
- COC(CC=C(C)C)CC(=O)Cl: activation energy 210 ± 9 kJ/mol
- COC/C=C(/C)CCCC(=O)Cl: activation energy 329 ± 9 kJ/mol


Reactions of C=CC(=C)C.O=C(O)CC(=O)Cl
- C=CC(=C)CC(O)(Cl)CC(=O)O: activation energy 131 ± 4 kJ/mol
- C=C(C)C(C)O/C(Cl)=C/C(=O)O: activation energy 159 ± 4 kJ/mol
- C=CC(C)(C)OC(=O)CC(=O)Cl: activation energy 166 ± 4 kJ/mol
- C/C(=C/CC(=O)CC(=O)O)CCl: activation energy 172 ± 4 kJ/mol
- C=CC(=C)COC(Cl)CC(=O)O: activation energy 211 ± 4 kJ/mol


Reactions of C=CC(=C)C.NCCC(=O)Cl
- C=C(C)CCO/C(Cl)=C/CN: activation energy 210 ± 3 kJ/mol